Calculated reactions (electronic energies, gas phase; closed-shell steps only; machine-learned potential)

reactant: C([C@@H:2]1[C@H:1]2CCC[C@H:3]21)=[O:4]
product: C(=[CH:2]/[C:3]1=[CH:1]CCC1)/[OH:4]
bonds: broken C1-C2, C3-H5; formed O4-H5
barrier: 59.1 ± 2.0 kcal/mol
reaction energy: +0.3 ± 0.3 kcal/mol

reactant: O=C[C@@H:2]1[C@H:1]2CCC[C@H:3]21
product: O=C[CH2:2][C:3]1=[CH:1]CCC1
bonds: broken C1-C2, C3-H4; formed C2-H4
barrier: 61.6 ± 0.3 kcal/mol
reaction energy: -3.6 ± 0.3 kcal/mol

reactant: O=C[C@H:2]1[C@@H:1]2CCC[C@@H:3]21
product: O=C[CH:2]=[C:3]1CCC[CH2:1]1
bonds: broken C1-C2, C3-H4; formed C1-H4
barrier: 64.0 ± 2.0 kcal/mol
reaction energy: -6.1 ± 0.3 kcal/mol

reactant: O=[CH:3][C@@H:2]1[C@H]2CCC[C@H:1]21
product: O=[C:3]=[CH:2]C1CCC[CH2:1]1
bonds: broken C1-C2, C3-H4; formed C1-H4
barrier: 66.4 ± 2.0 kcal/mol
reaction energy: -0.5 ± 0.3 kcal/mol

reactant: C([C@H:1]1[C@@H]2CC[CH2:3][C@@H:2]21)=[O:4]
product: C(=[CH:1]\C1CC[CH:3]=[CH:2]1)/[OH:4]
bonds: broken C1-C2, C3-H5; formed O4-H5
barrier: 77.3 ± 0.3 kcal/mol
reaction energy: +6.0 ± 0.4 kcal/mol